Computed reactions, easiest found (gas phase, no zero-point energy; reactants and products apart)

N=C=C=NCCl.O=C1OOC1=O
* N=C1C(=O)C(=O)OO/C1=N\CCl, activation energy 11.1 ± 0.9 kcal/mol, ΔE -44.7 ± 0.8 kcal/mol

CN[C@H]1[C@H](S)SC[C@@H]1C(C)C
* CN[C@@H](C=S)[C@H](CS)C(C)C, activation energy 42.0 ± 0.8 kcal/mol, ΔE 19.6 ± 0.8 kcal/mol
* CNC1=CSCC1C(C)C.S, activation energy 59.1 ± 0.8 kcal/mol, ΔE 14.6 ± 0.8 kcal/mol  (loss of hydrogen sulfide)
* CN[C@@H](CS)[C@H](C=S)C(C)C, activation energy 71.5 ± 2.1 kcal/mol, ΔE 20.5 ± 0.8 kcal/mol
* CNCC(CSC=S)C(C)C, activation energy 75.2 ± 0.8 kcal/mol, ΔE 13.1 ± 0.8 kcal/mol
* CN/C(=C\S)C(CS)C(C)C, activation energy 87.3 ± 0.8 kcal/mol, ΔE 13.7 ± 0.8 kcal/mol
* C/N=C/C(S)SCCC(C)C, activation energy 101.3 ± 0.8 kcal/mol, ΔE 12.2 ± 0.8 kcal/mol

C=C/C(C)=C(/C)C(=O)O
* CC1=CCOC(O)=C1C, activation energy 29.0 ± 0.4 kcal/mol, ΔE 10.7 ± 0.4 kcal/mol  (ring closure (ring of 6))
* CC(=C=O)/C(C)=C\CO, activation energy 48.5 ± 0.4 kcal/mol, ΔE 26.8 ± 0.4 kcal/mol  ([1,5] shift of a group)
* CC1=C(C)C(C)OC1=O, activation energy 54.8 ± 0.4 kcal/mol, ΔE -18.2 ± 0.4 kcal/mol
* C=C(C(=O)O)/C(C)=C\C, activation energy 66.0 ± 2.0 kcal/mol, ΔE 0.4 ± 0.4 kcal/mol  ([1,5] hydrogen shift)
* CC1=C(C)C(=O)OCC1, activation energy 72.5 ± 0.4 kcal/mol, ΔE -10.0 ± 0.4 kcal/mol

CCC#C/C(N)=C(/C)N
* CCC=C=C(N)C(C)=N, activation energy 44.4 ± 0.6 kcal/mol, ΔE -2.9 ± 0.6 kcal/mol  ([1,5] hydrogen shift)
* C=C(N)C(N)=C=CCC, activation energy 69.2 ± 0.7 kcal/mol, ΔE 3.2 ± 0.6 kcal/mol  ([1,5] hydrogen shift)

CS(=O)CC(O)=[OH+]
* C[S+](O)C=C(O)O, activation energy 31.2 ± 0.5 kcal/mol, ΔE -15.9 ± 0.5 kcal/mol  ([1,3] hydrogen shift)

C=C(C)B(N)C(C)=N
* C=C(C)[B-](C)(N)C#[NH+], activation energy 47.6 ± 0.6 kcal/mol, ΔE 33.4 ± 0.6 kcal/mol  ([1,2] shift of a group)
* CC1=NC(C)(C)B1N, activation energy 84.7 ± 0.6 kcal/mol, ΔE 8.9 ± 0.6 kcal/mol
* CC1=NCC(C)B1N, activation energy 85.5 ± 0.6 kcal/mol, ΔE -11.1 ± 0.6 kcal/mol
* C=C(C)B(N)/N=C/C, activation energy 90.1 ± 2.1 kcal/mol, ΔE -13.5 ± 0.6 kcal/mol
* C=C1CC(C)(N)B1N, activation energy 100.2 ± 0.6 kcal/mol, ΔE 16.3 ± 0.6 kcal/mol

O=C/C=C1\CNO1
* O/C=C\C1=CNO1, activation energy 33.3 ± 0.5 kcal/mol, ΔE 10.3 ± 0.5 kcal/mol  ([1,5] hydrogen shift)

SCS[C@]12OC[C@H]1O2
* [O-]C12OCC1[SH+]CS2, activation energy 30.2 ± 0.6 kcal/mol, ΔE 8.1 ± 0.6 kcal/mol  ([1,5] shift of a group)
* C=COC(=O)SCS, activation energy 37.5 ± 0.6 kcal/mol, ΔE -48.9 ± 0.6 kcal/mol